Calculated barriers (electronic energies, gas phase; relative to separate molecules; closed-shell steps only; from a machine-learned potential)

reaction, barrier (kcal/mol)
CCC(=S)CS.SC1=CS1>>C/C=C(\CS)SC1(S)CS1,14 ± 1
CC(F)(P)ON[C]C(=N)O>>CC(F)(P)ON=C=C(N)O,15 ± 1
CC(F)(P)ON[C]C(=N)O>>CC(F)(P)O[NH+]=C=C(N)[O-],31 ± 1
CC1=CSCC1.CN=C=C=CP>>CN=C=C(C=P)[C@H]1SCC[C@@H]1C,20 ± 1
CC1=CSCC1.CN=C=C=CP>>CN=C=C(C=P)C1(C)CCSC1,23 ± 1
CC1=CSCC1.CN=C=C=CP>>C=C1CCS[C@H]1[C@H](P)C=C=NC,29 ± 1
CCC12C=C1CCN2>>C=C1C=C1CC.C=N,34 ± 1
CCC12C=C1CCN2>>C/C=C1/C=CCCN1,54 ± 1
CCC12C=C1CCN2>>C=C1CCN=C1CC,57 ± 1
NC([SiH3])=C(Cl)Cl>>NC#CCl.[SiH3]Cl,61 ± 1
NC([SiH3])=C(Cl)Cl>>NC(=[SiH2])C(Cl)Cl,68 ± 1
NC([SiH3])=C(Cl)Cl>>NC1[SiH2]C1(Cl)Cl,72 ± 2
NC([SiH3])=C(Cl)Cl>>[SiH3]NC=C(Cl)Cl,78 ± 1
C=C(C(=O)F)C(C)CC>>C/C=C(\C)C(=O)F.C=C,56 ± 1
C=C(C(=O)F)C(C)CC>>CC[C@H](C)[C@@]1(F)CC1=O,74 ± 1
C=C(C(=O)F)C(C)CC>>CC[C@H]1C[C@]1(C)C(=O)F,78 ± 2
C=C=C(CC)C(C)B(C)C>>C=C(C)[C@]1(CC)B(C)[C@@H]1C,43 ± 1
C=C=C(CC)C(C)B(C)C>>CCC1=C(C)C1(C)B(C)C,77 ± 1
CC1=C(N)OO1>>CC(=O)C(N)=O,11 ± 2
CN1N[C@H]2CCC[C@]21Br>>Br.CN1NC2CCC=C21,46 ± 1
CB/C=C(\N)O.CCSCO>>CB(O)/C=C(\N)O.CCSC,45 ± 1
CCC/C(C)=C\SC>>C=C.C=C(C)CSC,61 ± 1
CCC/C(C)=C\SC>>CCCC(C)[C]SC,64 ± 1
CCC/C(C)=C\SC>>C.C=C/C(C)=C\SC,98 ± 2
O=C1N2OSN1O2>>O=NC(=O)[N+]([O-])=S,1 ± 1